[R]C1=CC(=O)C=CC1=O with hydrogen chloride (addition): computed barriers for 8 substituents R (electronic energies, gas phase; relative to separate molecules; lowest routes found; ±0.7 kcal/mol)

R = mercapto: Cl.O=C1C=CC(=O)C(S)=C1 → O=C1C=CC(O)(Cl)C(S)=C1

barrier, reaction energy (kcal/mol)
fluoro: 27, -5
carbamoyl: 31, -6
formyl: 25, -8
trifluoromethoxy: 29, -6
mercapto: 28, -2
methyl: 26, -3
propargyl: 24, -5
chloro: 27, -5